Loss of ethylene, calculated (electronic energies, gas phase; products apart; closed-shell steps only; ±3 kJ/mol)

(barrier, reaction energy; kJ/mol)
- CCO/C(F)=N/C(C)O → C=C.CC(O)NC(=O)F: 183, -15
- CCNB(CC)C(=O)O → C=C.CCB(N)C(=O)O: 387, 84
- CCC(F)C(=N)Br → C=C.N/C(Br)=C/F: 281, 169
- CC/N=C(/F)C(C)C → C=C.CC(C)C(=N)F: 326, 74
- CCSC(Cl)/C(C)=C\N → C/C(=C/N)C(S)Cl.C=C: 317, 115
- CC/N=C(\CC)SCO → C=C.CCC(=N)SCO: 325, 86
- C=NB(CC)CCSC#N → C=C.C=NB(CC)SC#N: 155, 50
- CCC(=O)/C(O)=C\N → C=C.N/C=C(/O)C=O: 373, 132
- CCC(=N)C(C)=S → C=C.CC(S)=C=N: 261, 172
- CCC=C=C(BOC)OC → C#CC(BOC)OC.C=C: 275, 160